Easiest reactions found, calculated (gas phase, electronic energies; reactants and products apart; closed-shell steps only)

CBC1=C=NCCC1
1. C=C.C=C(BC)C#N; barrier 23.4 ± 0.6 kcal/mol; energy change -5.5 ± 0.6 kcal/mol  (retro-[4+2] cycloaddition)
2. B=C1CCCN=C1C; barrier 35.2 ± 0.6 kcal/mol; energy change -3.5 ± 0.6 kcal/mol  ([1,3] shift of a group)
3. C=C.C=NC#CBC; barrier 46.5 ± 0.6 kcal/mol; energy change +28.0 ± 0.6 kcal/mol  (retro-[4+2] cycloaddition)
4. C=CCC(BC)=C=N; barrier 58.5 ± 0.6 kcal/mol; energy change -12.0 ± 0.6 kcal/mol

O/N=C\CCl
1. C=CN=O.Cl; barrier 45.2 ± 0.3 kcal/mol; energy change +30.1 ± 0.3 kcal/mol  (loss of hydrogen chloride)
2. [O-]/[NH+]=C\CCl; barrier 56.7 ± 0.3 kcal/mol; energy change +10.3 ± 0.3 kcal/mol  ([1,2] hydrogen shift)
3. C=CN(O)Cl; barrier 66.0 ± 2.0 kcal/mol; energy change +34.6 ± 0.3 kcal/mol  ([1,3] shift of a group)
4. ON[C]CCl; barrier 77.5 ± 0.4 kcal/mol; energy change +36.4 ± 0.4 kcal/mol  ([1,2] hydrogen shift)
5. O=N/C=C/Cl.[H][H]; barrier 77.7 ± 0.4 kcal/mol; energy change +49.4 ± 2.0 kcal/mol  (loss of hydrogen)
6. O=NCCCl; barrier 79.4 ± 0.4 kcal/mol; energy change +15.2 ± 0.3 kcal/mol  ([1,3] hydrogen shift)
7. C=C=NO.Cl; barrier 82.9 ± 0.4 kcal/mol; energy change +31.4 ± 0.4 kcal/mol  (loss of hydrogen chloride)
8. N=C(O)CCl; barrier 91.1 ± 0.4 kcal/mol; energy change -41.3 ± 0.3 kcal/mol

NC/C=N\O
1. C=CN=O.N; barrier 42.8 ± 0.3 kcal/mol; energy change +27.5 ± 0.3 kcal/mol  (loss of ammonia)

CC1=CC(F)=C=C(N)CC1
1. CC1=CC(F)=CC(=N)CC1; barrier 33.5 ± 0.7 kcal/mol; energy change -30.5 ± 0.7 kcal/mol  ([1,3] hydrogen shift)
2. CC1=CCC(N)=CC(F)=C1; barrier 54.8 ± 0.8 kcal/mol; energy change -32.8 ± 0.7 kcal/mol  ([1,5] hydrogen shift)
3. C[C@H]1CCC(=N)C2=C(F)[C@H]21; barrier 55.8 ± 0.7 kcal/mol; energy change +18.8 ± 0.7 kcal/mol
4. C[C@H]1CC=C(N)C2=C(F)[C@H]21; barrier 55.9 ± 0.7 kcal/mol; energy change +23.4 ± 0.7 kcal/mol
5. C=C1C=C(F)C=C(N)CC1; barrier 62.8 ± 0.7 kcal/mol; energy change -29.1 ± 0.7 kcal/mol  ([1,5] hydrogen shift)
6. CC1(N)C=C(F)C#CCC1; barrier 66.8 ± 0.8 kcal/mol; energy change +19.1 ± 0.7 kcal/mol  ([1,5] shift of a group)
7. CC/C(C)=C\C(F)=C=C=N; barrier 94.8 ± 0.7 kcal/mol; energy change +10.5 ± 0.7 kcal/mol

C1C2=P13OC23.C1NC2=C1CN2
1. C1[C@H]2[C@H]([C@@]34CN=C3NC4)OP12; barrier -0.4 ± 0.8 kcal/mol; energy change -96.9 ± 0.8 kcal/mol

C/C=C1/[C@H](C)[C@@H]1S
1. C/C=C(/C=S)CC; barrier 46.4 ± 0.5 kcal/mol; energy change -23.5 ± 0.5 kcal/mol
2. C=CC1=CC1C.S; barrier 70.3 ± 0.5 kcal/mol; energy change +32.8 ± 0.5 kcal/mol  (loss of hydrogen sulfide)

CS[C@]1(Cl)O[C@@H](N)CC1=O
1. CSC(O)(Cl)C(=O)CC=N; barrier 50.7 ± 0.7 kcal/mol; energy change +12.5 ± 0.7 kcal/mol
2. C=S.NC1CC(O)=C(Cl)O1; barrier 53.5 ± 0.7 kcal/mol; energy change +41.0 ± 0.7 kcal/mol
3. C=C(O)C(Cl)(OC=N)SC; barrier 54.2 ± 0.7 kcal/mol; energy change +23.9 ± 0.7 kcal/mol
4. CSC1(Cl)OC=CC1=O.N; barrier 56.2 ± 0.8 kcal/mol; energy change +16.5 ± 0.7 kcal/mol  (loss of ammonia)
5. CS[C@]1(Cl)O[C@@H](N)C=C1O; barrier 76.5 ± 0.7 kcal/mol; energy change +8.9 ± 0.7 kcal/mol  ([1,3] hydrogen shift)

CNS[C@](O)(F)[C@H](C)N
1. CNSC(=O)C(C)N.F; barrier 40.0 ± 0.6 kcal/mol; energy change +3.4 ± 0.6 kcal/mol  (loss of hydrogen fluoride)
2. C=N.C[C@H](N)[C@@](O)(F)S; barrier 69.1 ± 2.1 kcal/mol; energy change +16.1 ± 0.6 kcal/mol
3. CNS/C(F)=C(/C)N.O; barrier 84.5 ± 0.6 kcal/mol; energy change +19.7 ± 0.6 kcal/mol  (loss of water)

C=CC(O)(CC)ON=C=CC
1. C/C=C(\C/C=C(\O)CC)N=O; barrier 32.1 ± 0.8 kcal/mol; energy change -13.1 ± 0.8 kcal/mol  ([3,3] sigmatropic shift)
2. C/C=C/N=O.C=CC(=O)CC; barrier 48.9 ± 0.8 kcal/mol; energy change +5.9 ± 0.8 kcal/mol
3. C/C=C\N=O.C=CC(=O)CC; barrier 49.9 ± 0.8 kcal/mol; energy change +7.1 ± 0.8 kcal/mol
4. C=C.CC=C=NO/C(O)=C/C; barrier 65.9 ± 0.8 kcal/mol; energy change +28.1 ± 0.8 kcal/mol  (loss of ethylene)
5. C=C/C(=C\C)ON=C=CC.O; barrier 74.3 ± 0.8 kcal/mol; energy change +18.1 ± 0.8 kcal/mol  (loss of water)

NOC(=O)/C=C(/CCl)CC=O
1. NOC1=CC(CCl)CC(=O)O1; barrier 67.6 ± 0.8 kcal/mol; energy change -0.7 ± 0.8 kcal/mol

C[C@@]1(CN)O[C@]1(C)O
1. CC(=O)C(C)(O)CN; barrier 38.9 ± 0.6 kcal/mol; energy change -16.1 ± 0.6 kcal/mol
2. CC(=O)C(C)C=N.O; barrier 57.4 ± 0.6 kcal/mol; energy change -2.3 ± 0.6 kcal/mol  (loss of water)
3. C=C(CN)C(C)(O)O; barrier 62.9 ± 0.6 kcal/mol; energy change -6.1 ± 0.6 kcal/mol
4. C=C1OC1(C)CN.O; barrier 82.6 ± 0.6 kcal/mol; energy change +33.6 ± 0.6 kcal/mol  (loss of water)
5. C.CC1(CN)OC1=O; barrier 94.5 ± 0.6 kcal/mol; energy change +15.0 ± 0.6 kcal/mol  (loss of methane)

COc1ccc(C/C=N/O)cc1
1. COc1ccc(CC#N)cc1.O; barrier 61.4 ± 0.9 kcal/mol; energy change -31.3 ± 0.8 kcal/mol  (loss of water)